Substituent effects on [R]CN (loss of hydrogen), calculated (gas phase, no zero-point energy; products apart; closed-shell steps only; lowest routes found; ±1 kJ/mol)

R = tert-butyl: CC(C)(C)CN → CC(C)(C)C=N.[H][H]

barrier relative to R = H, reaction energy (kJ/mol)
vinyl: -16, 110
hydroxy: -41, 85
chloro: 9, 135
methyl: -19, 121
H: 0, 139
fluoro: -4, 127
tert-butyl: -25, 122
isopropenyl: -10, 109
(R = H: 458 kJ/mol)